Loss of hydrogen cyanide: 10 computed examples (electronic energies, gas phase; closed-shell steps only)

barrier in eV
C#CC(=O)C(C)(C)C=N → C#CC(O)=C(C)C.C#N: 1.61 ± 0.03
C=NOC(C)C=C=S → C#N.CC(O)C=C=S: 2.50 ± 0.02
C=NC/C(F)=C\N → C#N.C=C(F)CN: 2.02 ± 0.02
C=NOC(=N)OCS → C#N.N=C(O)OCS: 2.81 ± 0.03
C=C=NC=N → C#N.C=C=N: 2.75 ± 0.02
C=NOC(=N)OCS → C#N.NC(=O)OCS: 1.65 ± 0.03
C=C=NC=N → C#N.CC#N: 1.15 ± 0.02
CCC(Br)C=N → C#N.CCCBr: 4.37 ± 0.02
CCCCCCC=N → C#N.CCCCCC: 4.50 ± 0.03
C=NC(C)(N)/C(N)=C\O → C#N.C/C(N)=C(/N)CO: 2.08 ± 0.03